Calculated reactions, lowest barriers found (gas phase, electronic energies; products apart; closed-shell steps only)

Start: C[C@H](CO)[C@@H](N)[C@@H](C)O
- C=C(C)[C@@H](N)[C@@H](C)O.O: reaction energy 0.50 ± 0.03 eV   Ea = 3.28 ± 0.03 eV  (loss of water)
- CC(CN)CO.CC=O: reaction energy 0.74 ± 0.03 eV   Ea = 3.75 ± 0.03 eV  (loss of acetaldehyde)
- C=O.CC[C@@H](N)[C@@H](C)O: reaction energy 0.93 ± 0.03 eV   Ea = 3.83 ± 0.03 eV  (loss of formaldehyde)
- C/C(O)=C\C(C)CO.N: reaction energy 0.58 ± 0.03 eV   Ea = 3.99 ± 0.03 eV  (loss of ammonia)
- C.C[C@H](CO)[C@@H](N)C=O: reaction energy 0.52 ± 0.03 eV   Ea = 4.12 ± 0.03 eV  (loss of methane)
- C/C(O)=C/N.CCCO: reaction energy 0.79 ± 0.03 eV   Ea = 4.42 ± 0.09 eV
- CC(C=N)CO.CCO: reaction energy 0.91 ± 0.03 eV   Ea = 4.47 ± 0.03 eV  (loss of ethanol)